Calculated barriers (gas phase, electronic energies; relative to separate molecules; closed-shell steps only)

C#C/[C:1](=C/[N:2](C)[N:3]=[CH2:4])CS → C#C[CH:1](/C=[N:2]/C)CS.[N:3]#[CH:4] (loss of hydrogen cyanide): broken N2–N3, C4–H5; formed C1–H5; activation energy 37 ± 1 kcal/mol

C#C/[C:1](=C/N(C)N=[CH2:2])C[SH:3] → C#C[C:1]1(/C=[N+](/C)[N-][CH3:2])C[S:3]1 (rearrangement): broken S3–H4; formed C1–S3, C2–H4; activation energy 40 ± 1 kcal/mol

C=NN(C)/C=[C:2](/C#[CH:1])[CH2:3][SH:4] → C=NN(C)C=[C:2]=C=[CH2:1].[CH2:3]=[S:4] (fragmentation): broken C2–C3, S4–H5; formed C1–H5; activation energy 53 ± 1 kcal/mol

C#C/[C:1](C[SH:3])=[CH:2]/N(C)N=C → C#C[C:1]1([CH2:2]N(C)N=C)C[S:3]1 (rearrangement): broken S3–H4; formed C1–S3, C2–H4; activation energy 60 ± 2 kcal/mol

CN(/[CH:2]=C(/C#[CH:1])CS)[N:3]=[CH2:4] → CN1[CH:2]2C(CS)=C=[CH:1][CH2:4][N:3]12 (rearrangement): formed C1–C4, C2–N3; activation energy 63 ± 1 kcal/mol

---

N[C@H:1]1[O:2][C@@H:3]2C(=O)C[N:4]12 → N/[CH:1]=[N:4]/CC(=O)[CH:3]=[O:2] (rearrangement): broken C1–O2, C3–N4; activation energy 20 ± 1 kcal/mol

---

CC[C:1]#C[O:2][C:3](CC)(SN)[NH2:4] → CC[C:3](SN)=[NH:4].CC[CH:1]=C=[O:2] (fragmentation): broken O2–C3, N4–H5; formed C1–H5; activation energy 14 ± 1 kcal/mol

CC[C:1]#C[O:2][C:3](N)(SN)[CH2:4]C → C/[CH:4]=[C:3](\N)SN.CC[CH:1]=C=[O:2] (fragmentation): broken O2–C3, C4–H5; formed C1–H5; activation energy 26 ± 1 kcal/mol

CCC(N)(O[C:3]#[C:2]C[CH3:1])SN → CCC(N)(O[CH:3]=[C:2]1C[CH2:1]1)SN (rearrangement): broken C1–H4; formed C1–C2, C3–H4; activation energy 97 ± 1 kcal/mol

---

CC1=[CH:1][SiH:2]1N.CCC1[NH:3][B:4]1C → CCC1[NH+:3]2[SiH:2](N)C(C)=[CH:1][B-:4]12C (two become one): broken C1–Si2; formed C1–B4, Si2–N3; activation energy 8 ± 1 kcal/mol

CC[CH:3]1N[B:4]1C.C[C:1]1=[CH:2][SiH]1N → CC[C@@H:3]1N[B:4](C)[C@@:1]2(C)[Si@H](N)[C@H:2]21 (two become one): broken C3–B4; formed C1–B4, C2–C3; activation energy 14 ± 1 kcal/mol

CCC1B(C)[NH:3]1.C[C:1]1=[CH:2][SiH]1N → CC[C@H]1B(C)[N:3]1[C@@:1]1(C)[Si@H](N)[CH2:2]1 (addition): broken N3–H4; formed C1–N3, C2–H4; activation energy 55 ± 1 kcal/mol

CB1NC1C[CH3:3].CC1=[CH:1][SiH:2]1N → CB1N[C@H]1C[CH2:3][Si@@H:2](N)C(C)=[CH2:1] (two become one): broken C1–Si2, C3–H4; formed C1–H4, Si2–C3; activation energy 56 ± 1 kcal/mol

---

CCC[C@@H](O)[C@@H:1]([CH3:2])[O:3]C → CCCC(O)[CH:1]=[CH2:2].C[OH:3] (loss of methanol): broken C1–O3, C2–H4; formed O3–H4; activation energy 69 ± 1 kcal/mol

CC[CH2:1][C@H:2]([C@@H](C)OC)[OH:3] → CC/[CH:1]=[CH:2]/C(C)OC.[OH2:3] (loss of water): broken C1–H4, C2–O3; formed O3–H4; activation energy 73 ± 1 kcal/mol

CCC[C@@H:1]([OH:2])[C@@H:3](C)OC → CCC/[CH:1]=[C:3](\C)OC.[OH2:2] (loss of water): broken C1–O2, C3–H4; formed O2–H4; activation energy 76 ± 1 kcal/mol

CC[CH2:1][C@@H:2]([C@H](C)OC)[OH:3] → CC[CH3:1].COC(C)[CH:2]=[O:3] (fragmentation): broken C1–C2, O3–H4; formed C1–H4; activation energy 89 ± 1 kcal/mol

CCC[C@H:1]([OH:2])[C@H:3](C)OC → CCC[CH:1]=[O:2].CO[CH2:3]C (fragmentation): broken C1–C3, O2–H4; formed C3–H4; activation energy 100 ± 1 kcal/mol

---

N=C[C@@H]1P[Si@@H](Cl)O[C@@:2]1([CH3:1])[Cl:3] → N=C[C@@H]1P[Si@@H](Cl)O[C:2]1=[CH2:1].[ClH:3] (loss of hydrogen chloride): broken C1–H4, C2–Cl3; formed Cl3–H4; activation energy 42 ± 1 kcal/mol

C[C@@:1]1([Cl:2])O[Si@H](Cl)P[C@H:3]1C=N → C[C:1]1=[C:3](C=N)P[SiH](Cl)O1.[ClH:2] (loss of hydrogen chloride): broken C1–Cl2, C3–H4; formed Cl2–H4; activation energy 43 ± 1 kcal/mol

Cl[Si@H]1O[C@:2](Cl)([CH3:1])[C@H:3](C=[NH:4])P1 → Cl[SiH](O[C:2](Cl)=[CH2:1])P/[CH:3]=C/[NH2:4] (rearrangement): broken C1–H5, C2–C3; formed N4–H5; activation energy 63 ± 1 kcal/mol

C[C@@]1(Cl)O[Si@H](Cl)[PH:1][C@H]1[CH:2]=[NH:3] → C[C@@]1(Cl)O[Si@H](Cl)[P:1]2[C@H]1[C@H:2]2[NH2:3] (rearrangement): broken P1–H4; formed P1–C2, N3–H4; activation energy 65 ± 1 kcal/mol

N=C[C@@H]1P[Si@@H](Cl)[O:3][C@:2]1(Cl)[CH3:1] → N=C[C@H](P[Si@@H](Cl)[OH:3])[C:2](Cl)=[CH2:1] (rearrangement): broken C1–H4, C2–O3; formed O3–H4; activation energy 69 ± 1 kcal/mol